Lowest calculated barriers found (gas phase, no zero-point energy; reactants and products apart; closed-shell steps only; from a machine-learned potential)

Reactions of C/C(=C\Cl)COC(C)C
→ C=C(C)CCl.CC(C)=O: Ea = 205 ± 3 kJ/mol, ΔE = -1 ± 3 kJ/mol  (loss of acetone)
→ C/C(=C\Cl)CO.C=CC: Ea = 291 ± 3 kJ/mol, ΔE = 79 ± 3 kJ/mol  (loss of propene)
→ C/C(C=O)=C\Cl.CCC: Ea = 379 ± 9 kJ/mol, ΔE = 13 ± 3 kJ/mol
→ C[C@@H]1C[C@@](C)(CCl)CO1: Ea = 387 ± 3 kJ/mol, ΔE = -72 ± 3 kJ/mol
→ C=C(C)C(C)Cl.CC=O: Ea = 394 ± 3 kJ/mol, ΔE = 18 ± 3 kJ/mol  (loss of acetaldehyde)
→ C/C(Cl)=C\COC(C)C: Ea = 395 ± 3 kJ/mol, ΔE = 3 ± 3 kJ/mol

Reactions of C=C(NC)C(O)(O)CO
→ C=C(NC)C(=O)CO.O: Ea = 183 ± 3 kJ/mol, ΔE = 43 ± 3 kJ/mol  (loss of water)
→ CNC1(C)OCC1(O)O: Ea = 187 ± 3 kJ/mol, ΔE = 37 ± 3 kJ/mol
→ C/N=C(/C)C(O)(O)CO: Ea = 294 ± 3 kJ/mol, ΔE = 11 ± 3 kJ/mol  ([1,3] hydrogen shift)
→ C=CNC.O=C(O)CO: Ea = 339 ± 3 kJ/mol, ΔE = 17 ± 3 kJ/mol
→ CNC1COCC1(O)O: Ea = 387 ± 3 kJ/mol, ΔE = 2 ± 3 kJ/mol

Reactions of ClN1CCCO1.N=CC(N)S
→ Cl.N=CC=N.SN1CCCO1: Ea = 118 ± 3 kJ/mol, ΔE = 21 ± 3 kJ/mol  (loss of hydrogen chloride)

Reactions of C=C(F)C(C)C(=O)F
→ C=C(F)C(C)=C=O.F: Ea = 255 ± 2 kJ/mol, ΔE = 111 ± 2 kJ/mol  (loss of hydrogen fluoride)
→ C[C@@]1(C(=O)F)C[C@H]1F: Ea = 292 ± 2 kJ/mol, ΔE = 26 ± 2 kJ/mol
→ C=C=C(C)C(=O)F.F: Ea = 293 ± 2 kJ/mol, ΔE = 89 ± 2 kJ/mol  (loss of hydrogen fluoride)
→ C=C(F)/C(C)=C(/O)F: Ea = 320 ± 2 kJ/mol, ΔE = 81 ± 2 kJ/mol  ([1,3] hydrogen shift)
→ CC1=C(F)COC1F: Ea = 321 ± 9 kJ/mol, ΔE = 47 ± 2 kJ/mol
→ C#CC(C)C(=O)F.F: Ea = 321 ± 2 kJ/mol, ΔE = 115 ± 2 kJ/mol  (loss of hydrogen fluoride)
→ C=C(F)/C(C)=C(\O)F: Ea = 324 ± 2 kJ/mol, ΔE = 64 ± 2 kJ/mol  ([1,3] hydrogen shift)
→ C=C(F)C(C)F.[C-]#[O+]: Ea = 393 ± 2 kJ/mol, ΔE = 70 ± 2 kJ/mol  (loss of carbon monoxide)

Reactions of C[C@]1(CBr)[SiH2]C[C@@](C)(O)C1=O
→ CC1=C[SiH2]C(C)(CBr)C1=O.O: Ea = 282 ± 3 kJ/mol, ΔE = 32 ± 3 kJ/mol  (loss of water)
→ C=C1C[SiH2]C(C)(CBr)C1=O.O: Ea = 282 ± 3 kJ/mol, ΔE = 61 ± 3 kJ/mol  (loss of water)
→ C/C(=C\Br)[SiH2]CC(C)(O)C=O: Ea = 328 ± 3 kJ/mol, ΔE = 84 ± 3 kJ/mol
→ CC(=O)C[SiH2]C(C)(C=O)CBr: Ea = 362 ± 3 kJ/mol, ΔE = 21 ± 3 kJ/mol
→ C.CC1(CBr)[SiH2]CC(=O)C1=O: Ea = 379 ± 3 kJ/mol, ΔE = 70 ± 3 kJ/mol  (loss of methane)

Reactions of C=CC(=S)/N=C/CC
→ C/C=C(/[S-])[N+]#CCC: Ea = 234 ± 2 kJ/mol, ΔE = 130 ± 2 kJ/mol  ([1,5] hydrogen shift)
→ CC=C=S.CCC#N: Ea = 260 ± 2 kJ/mol, ΔE = 47 ± 2 kJ/mol